Calculated barriers (gas phase, no zero-point energy; relative to separate molecules; closed-shell steps only)

reactant: CS/C(C)=C(/N)CC(C)C
product: CSC(C)C(=N)CC(C)C
barrier: 65.4 ± 0.7 kcal/mol

reactant: CS/C(C)=C(/N)CC(C)C
product: C=C=C(N)CC(C)C.CS
barrier: 88.3 ± 0.7 kcal/mol

reactant: CS/C(C)=C(/N)CC(C)C
product: C.CS[C]C(=N)CC(C)C
barrier: 90.5 ± 0.7 kcal/mol

reactant: CS/C(C)=C(/N)CC(C)C
product: CS[C@]1(C)C[C@H](C)C[C-]1[NH3+]
barrier: 93.0 ± 0.7 kcal/mol

reactant: CON(C)C1=C=NCN1
product: [C-]#[N+]CN[C]N(C)OC
barrier: 10.7 ± 0.7 kcal/mol

reactant: CON(C)C1=C=NCN1
product: C/N=C1\C#[N+]CN1.C[O-]
barrier: 24.1 ± 2.1 kcal/mol

reactant: CON(C)C1=C=NCN1
product: C/N=C1/C#[N+]CN1.C[O-]
barrier: 34.7 ± 2.1 kcal/mol

reactant: CON(C)C1=C=NCN1
product: CN1OCC12C=NCN2
barrier: 35.7 ± 0.6 kcal/mol

reactant: NC(=O)n1cnc(=O)s1.NC1=COCO1
product: N=C1OCO[C@H]1[C@@](N)(O)n1cnc(=O)s1
barrier: 30.7 ± 1.1 kcal/mol

reactant: NC(=O)n1cnc(=O)s1.NC1=COCO1
product: N=C1OCOC1N1CN(C(N)=O)SC1=O
barrier: 39.7 ± 1.1 kcal/mol

reactant: C[C@]12C[C@H](CO1)[C@]2(O)F
product: C[C@]12C[C@H](CO1)C2=O.F
barrier: 44.0 ± 0.6 kcal/mol

reactant: C[C@]12C[C@H](CO1)[C@]2(O)F
product: CC1(C(=O)F)CCCO1
barrier: 71.2 ± 0.6 kcal/mol

reactant: C[C@]12C[C@H](CO1)[C@]2(O)F
product: C[C@@H]1C[C@@H](C(=O)F)CO1
barrier: 72.8 ± 0.6 kcal/mol

reactant: C[C@]12C[C@H](CO1)[C@]2(O)F
product: CC1=C[C@H](CO)[C@]1(O)F
barrier: 77.7 ± 0.6 kcal/mol

reactant: C[C@]12C[C@H](CO1)[C@]2(O)F
product: C=C1C[C@H](CO)[C@]1(O)F
barrier: 78.7 ± 0.6 kcal/mol

reactant: C/C(N)=C(\C)C1CCNC1=O
product: CC(=N)[C@]1(C)[C@H]2CCN[C@]21O
barrier: 40.4 ± 0.8 kcal/mol

reactant: C/C(N)=C(\C)C1CCNC1=O
product: CC1=C(C)C(CCN)C(=O)N1
barrier: 49.0 ± 0.8 kcal/mol

reactant: C/C(N)=C(\C)C1CCNC1=O
product: CC(=N)/C(C)=C1/CCNC1O
barrier: 64.8 ± 0.8 kcal/mol

reactant: C/C(N)=C(\C)C1CCNC1=O
product: CC(=N)/C(C)=C/CCNC=O
barrier: 64.9 ± 0.8 kcal/mol

reactant: C/C(N)=C(\C)C1CCNC1=O
product: CC(=N)[C@H](C)[C@H]1CCNC1=O
barrier: 77.9 ± 0.8 kcal/mol

reactant: C/C(N)=C(\C)C1CCNC1=O
product: C=C(C(C)=N)[C@H]1CCN[C@@H]1O
barrier: 80.8 ± 0.8 kcal/mol

reactant: C/C(N)=C(\C)C1CCNC1=O
product: C=C(N)/C(C)=C/CCNC=O
barrier: 85.5 ± 2.1 kcal/mol

reactant: COC(=O)CCl.NC=C=COO
product: CO[C]CCl.N=C/C(O)=C/OO
barrier: 78.2 ± 0.8 kcal/mol

reactant: C=C(N)C(C)(S)CC
product: CC[C@]1(C)S[C@@]1(C)N
barrier: 34.5 ± 0.6 kcal/mol

reactant: C=C(N)C(C)(S)CC
product: CC[C@]1(C)S[C@]1(C)N
barrier: 35.3 ± 0.6 kcal/mol

reactant: C=C(N)C(C)(S)CC
product: C=C(N)/C(C)=C/C.S
barrier: 58.0 ± 0.6 kcal/mol

reactant: C=C(N)C(C)(S)CC
product: C=C(N)C(=C)CC.S
barrier: 58.9 ± 0.6 kcal/mol

reactant: C=C(N)C(C)(S)CC
product: CCC(C)(S)C(C)=N
barrier: 64.1 ± 0.6 kcal/mol

reactant: C=C(N)C(C)(S)CC
product: CC[C@]1(C)SC[C@@H]1N
barrier: 68.5 ± 2.1 kcal/mol

reactant: N#CSCCF.N=CC(O)(F)P
product: N=C(/N=C\C(O)(F)P)SCCF
barrier: 51.9 ± 0.9 kcal/mol

reactant: N#CSCCF.N=CC(O)(F)P
product: N=CC(O)(F)PC(=N)SCCF
barrier: 54.1 ± 0.9 kcal/mol

reactant: C#CC(=C)C(CC)CSC
product: C=C1CCC(CSC)C1=C
barrier: 69.6 ± 2.1 kcal/mol

reactant: C#CC(=C)C(CC)CSC
product: C#C[C@]1(C)[C@@H](C)[C@@H]1CSC
barrier: 75.3 ± 2.1 kcal/mol

reactant: C#CC(=C)C(CC)CSC
product: C=C1C(=C)C1(CC)CSC
barrier: 78.8 ± 2.1 kcal/mol

reactant: C#CC(=C)C(CC)CSC
product: C#C[C@H]1CCC[C@H]1CSC
barrier: 104.2 ± 0.7 kcal/mol

reactant: CCC(CC)=C(Br)C(Cl)SC
product: C/C=C(CC)\C(Br)=C\SC.Cl
barrier: 30.8 ± 0.8 kcal/mol

reactant: FC(S)OCS.OC1=C2CCB12
product: OC1=BCC[C@H]1SCO[C@@H](F)S
barrier: 8.0 ± 0.9 kcal/mol

reactant: FC(S)OCS.OC1=C2CCB12
product: OC1=[BH-]CC/C1=[S+]/COC(F)S
barrier: 36.0 ± 0.9 kcal/mol

reactant: C=NCC/C(F)=N/C
product: C=NCN(C)C(=C)F
barrier: 43.0 ± 0.6 kcal/mol

reactant: C=NCC/C(F)=N/C
product: CN1CNCC=C1F
barrier: 53.8 ± 0.6 kcal/mol

reactant: C=NCC/C(F)=N/C
product: CN1CN=CCC1F
barrier: 69.4 ± 0.6 kcal/mol

reactant: C=NCC/C(F)=N/C
product: C=NC/C=C(\F)NC
barrier: 71.8 ± 0.6 kcal/mol

reactant: C=NCC/C(F)=N/C
product: C=N[C@H]1C[C@]1(F)NC
barrier: 74.4 ± 0.6 kcal/mol

reactant: C=NCC/C(F)=N/C
product: [CH]NCC/C(F)=N/C
barrier: 83.6 ± 0.6 kcal/mol